Easiest reactions found, calculated (gas phase, no zero-point energy; products apart; machine-learned potential)

Reactant: CC1=NSC=C=C1F
Product: C#C/C(F)=C(/C)N=S
Reaction energy: 119 ± 9 kJ/mol
Barrier: 142 ± 9 kJ/mol

Reactant: CC1=NSC=C=C1F
Product: CC#N.FC#CC=S
Reaction energy: 98 ± 3 kJ/mol
Barrier: 205 ± 3 kJ/mol

Reactant: CC1=NSC=C=C1F
Product: C=C1NSC=C=C1F
Reaction energy: 94 ± 2 kJ/mol
Barrier: 300 ± 3 kJ/mol

Reactant: CC1=NSC=C=C1F
Product: CC1=C2[CH-][S+]=NC12F
Reaction energy: 134 ± 2 kJ/mol
Barrier: 326 ± 3 kJ/mol